Calculated reactions, lowest barriers found (gas phase, electronic energies; relative to the pair in contact; products in contact; machine-learned potential)

reaction, reaction energy, barrier (eV)
F/C=C\CCl.[Br-]>>F/C=C\CBr.[Cl-]  +0.25 ± 0.02  0.72 ± 0.02
F/C=C\CCl.[Br-]>>C=CC(F)Br.[Cl-]  +0.40 ± 0.02  1.01 ± 0.02
F/C=C\CCl.[Br-]>>C=C=CF.Cl.[Br-]  +0.85 ± 0.02  2.01 ± 0.02
F/C=C\CCl.[Br-]>>ClC/C=C/Br.[F-]  +1.09 ± 0.02  2.17 ± 0.02
F/C=C\CCl.[Br-]>>ClBr.[CH2-]/C=C\F  +1.81 ± 0.09  2.42 ± 0.09
F/C=C\CCl.[Br-]>>Br.F.[C-]#CCCl  +1.96 ± 0.02  3.02 ± 0.02